Reactions found by calculation (gas phase, no zero-point energy; relative to separate molecules; from a machine-learned potential, ±4 kJ/mol)

reactant: C[BH2:3].N#Cc1cc[c:1](C=O)[cH:2]c1
product: C[BH:3][C@@H:2]1C=C(C#N)C=C[C@H:1]1C=O
bonds: broken B3–H4; formed C1–H4, C2–B3
barrier: 81 kJ/mol
reaction energy: 18 kJ/mol

reactant: C[BH2:3].N#Cc1c[cH:2]c(C=O)c[cH:1]1
product: C[BH:3][CH:2]1C=C(C#N)[CH2:1]C=C1C=O
bonds: broken B3–H4; formed C1–H4, C2–B3
barrier: 169 kJ/mol
reaction energy: -21 kJ/mol

reactant: C[BH2:3].N#Cc1ccc(C=[O:1])[cH:2]c1
product: C[BH:3][O:1]/C=C1\C=CC(C#N)=C[CH2:2]1
bonds: broken B3–H4; formed O1–B3, C2–H4
barrier: 211 kJ/mol
reaction energy: -117 kJ/mol